Computed reactions, easiest found (electronic energies, gas phase)

{"reactant": "Cc1ccc([C@H]2O[C@@H]2Br)cc1", "reactions_kcal_mol": [{"product": "Cc1ccc(C(Br)C=O)cc1", "barrier": 28.1, "reaction_energy": -19.3, "error": 0.8}, {"product": "Cc1ccc(C(=O)CBr)cc1", "barrier": 63.8, "reaction_energy": -25.7, "error": 2.2}, {"product": "CC12C=CC(=CC(Br)O1)C=C2", "barrier": 80.5, "reaction_energy": 62.3, "error": 0.8, "type": "[1,5] shift of a group"}]}